Lowest calculated barriers found (gas phase, no zero-point energy; reactants and products apart; closed-shell steps only)

Reactions of CC(C)(/C=C/CO)O[SiH3]

| product | barrier (kJ/mol) | reaction energy (kJ/mol) | kind |
|---|---|---|---|
| C=CC1OC1(C)C.O[SiH3] | 288 ± 3 | 86 ± 3 |  |
| CC(C)=C=CCO.O[SiH3] | 306 ± 3 | 106 ± 3 |  |
| CC(C)(O[SiH3])[C@@H]1C[C@H]1O | 314 ± 3 | 23 ± 3 |  |
| CC(C)(/C=C/CO)[OH+][SiH2-] | 336 ± 3 | 232 ± 3 | [1,2] hydrogen shift |
| C=C=CC(C)(C)O[SiH3].O | 347 ± 3 | 93 ± 3 | loss of water |

---

Reactions of CC1SON1C.C[Si]1(O)CN1

| product | barrier (kJ/mol) | reaction energy (kJ/mol) | kind |
|---|---|---|---|
| C=[NH+][Si@@](C)(O)ON(C)[C@@H](C)[S-] | 39 ± 3 | -192 ± 9 |  |